Computed reactions, easiest found (gas phase, electronic energies; reactants and products apart; closed-shell steps only; machine-learned potential)

Start: C1=C2OCCNC2C1

| product | barrier (kcal/mol) | reaction energy (kcal/mol) |
|---|---|---|
| C=CC1=CNCCO1 | 26.4 ± 0.6 | -18.9 ± 0.6 |
| C=CNC1CCC1=O | 56.4 ± 0.6 | -13.2 ± 0.6 |
| C1=C2OCC[NH2+]C2[CH-]1 | 69.8 ± 0.6 | 65.8 ± 0.6 |
| C1=C2O[CH-]C[NH2+]C2C1 | 73.8 ± 0.6 | 68.0 ± 0.6 |
| C1CN2[C@@H]3CC[C@@]32O1 | 77.4 ± 0.6 | 8.5 ± 0.6 |


Start: O=C([O-])Cc1ccccc1

| product | barrier (kcal/mol) | reaction energy (kcal/mol) |
|---|---|---|
| [O-]/C(O)=C\c1ccccc1 | 44.8 ± 0.4 | 8.6 ± 0.4 |
| C=C([O-])Oc1ccccc1 | 63.6 ± 0.4 | 30.6 ± 0.4 |
| O=C(O)Cc1c[c-]ccc1 | 83.3 ± 0.4 | 48.5 ± 0.4 |
| [O-][C@@H]1C=C2C=CC=C[C@H]2O1 | 98.1 ± 0.4 | 70.8 ± 0.5 |


Start: BN1CCC(CC)=NC1

| product | barrier (kcal/mol) | reaction energy (kcal/mol) |
|---|---|---|
| BN=C.C=NC(=C)CC | 73.7 ± 0.6 | 51.8 ± 0.6 |
| BNC/C=C(/CC)N=C | 82.2 ± 0.6 | 20.7 ± 0.6 |
| BN(CC)CN=C=CC | 105.1 ± 0.6 | 30.0 ± 0.6 |


Start: CC(C)=NCBr.CPC(C)=C=O

| product | barrier (kcal/mol) | reaction energy (kcal/mol) |
|---|---|---|
| CPC(C)C(=O)C(C)(C)/N=C/Br | 40.8 ± 0.8 | -21.3 ± 0.9 |


Start: C/C(=[NH+]/P(C)C)O[B-](F)(F)F

| product | barrier (kcal/mol) | reaction energy (kcal/mol) |
|---|---|---|
| CC(=N)OP(C)C.FB(F)F | 46.0 ± 0.8 | 28.1 ± 0.8 |
| C=PC.CC(=[NH2+])O[B-](F)(F)F | 72.8 ± 0.8 | 34.2 ± 0.8 |
| C.CP(C)N=C=O.FB(F)F | 97.1 ± 0.8 | 28.4 ± 0.8 |


Start: C/C(=C\CCl)CC1=C2[CH-][S+]21

| product | barrier (kcal/mol) | reaction energy (kcal/mol) |
|---|---|---|
| C#CC(=S)C/C(C)=C/CCl | 10.3 ± 2.1 | -63.9 ± 0.7 |


Start: C#CCC(C)(C)CC

| product | barrier (kcal/mol) | reaction energy (kcal/mol) |
|---|---|---|
| C=C(C)CC.C=C=C | 61.8 ± 0.3 | 24.2 ± 0.3 |
| C=C1CCC(C)(C)C1 | 81.2 ± 2.0 | -28.4 ± 0.3 |


Start: CCCCOC(=O)S

| product | barrier (kcal/mol) | reaction energy (kcal/mol) |
|---|---|---|
| CCCCOC(O)=S | 34.6 ± 0.6 | 5.1 ± 0.6 |
| CCCCO.O=C=S | 38.9 ± 0.6 | 1.9 ± 0.6 |
| C=CCC.O=C(O)S | 51.4 ± 0.6 | 16.5 ± 0.6 |
| C[C@@H]1CCO[C@@]1(O)S | 90.3 ± 0.6 | 8.0 ± 0.6 |
| CCCCOS.[C-]#[O+] | 93.3 ± 0.6 | 36.9 ± 0.6 |
| CC(CCO)C(=O)S | 95.5 ± 0.6 | 6.9 ± 0.6 |